Loss of acetaldehyde, calculated barrier and reaction energy (gas phase, no zero-point energy; products apart; closed-shell steps only; from a machine-learned potential)

barrier, reaction energy in kJ/mol
- C=CP(C=C)CC(C)O → C=CP(C)C=C.CC=O: 371 ± 3, 53 ± 3
- CCOC(=O)N(N)C(C)O → CC=O.CCO/C(O)=N\N: 138 ± 3, 144 ± 3
- CO/C=C/C(C)O → C=COC.CC=O: 315 ± 1, 62 ± 1
- C=CCC(O)CCOC=C → C=CCC(O)C=C.CC=O: 220 ± 2, 38 ± 2
- CN/C(=N\C(C)O)ON → CC=O.CNC(=N)ON: 190 ± 3, 35 ± 3
- CC=C=C=C(C)OCC → CC#C/C=C/C.CC=O: 197 ± 2, 0 ± 2
- CCOC(=O)N(N)C(C)O → CC=O.CCOC(=O)NN: 243 ± 3, 58 ± 3
- C=NC#CCOC(C)O → C=NC#CCO.CC=O: 192 ± 3, 57 ± 3
- CCO[C@]1(C#CBr)N[C@@H]1C → CC1NC1=C=CBr.CC=O: 222 ± 3, 46 ± 3
- C=NC#CCOC(C)O → C=C=C(O)N=C.CC=O: 222 ± 3, 24 ± 3
- CCOC(=O)N(N)C(C)O → CC=O.CCO/C(O)=N/N: 203 ± 3, 118 ± 3
- CC(=O)C1CN/C1=C/O → CC=O.O=CC1=CCN1: 298 ± 9, 104 ± 3